[1,3] shift of a group, calculated (gas phase, no zero-point energy; closed-shell steps only)

(barrier, reaction energy; kJ/mol)
C=C(C)OC=N → C=C(C)NC=O: 199 ± 2, -77 ± 2
CCC1=C=CN=C1OC → CCC1=C=CN(C)C1=O: 224 ± 9, -105 ± 9
O=C=C1SCC1F → O=C(F)C1=CCS1: 192 ± 2, -93 ± 2
CC1=CC(F)(F)CC1 → CC1(F)C=C(F)CC1: 256 ± 2, 33 ± 2
CN(CF)N=O → CO/N=N/CF: 243 ± 2, 41 ± 2
C1=CCOCSN=1 → N#CC1COCS1: 80 ± 9, -197 ± 2
C[C@]1(SN=C=C=O)C[C@@H]1N=N → CC1(SN=C=C=O)C=NNC1: 198 ± 3, -103 ± 3
O=C(Cl)N1CC1Cl → ClC1=NCC(Cl)O1: 194 ± 2, -51 ± 2
CN(C)N=O → C/N=N/OC: 233 ± 2, 26 ± 1
CN(CCl)N=O → CO/N=N/CCl: 240 ± 2, 37 ± 2